Substituent effects on [R]CC#N with cyclopentadiene ([4+2] cycloaddition), computed (gas phase, electronic energies; relative to separate molecules; lowest routes found; ±0.8 kcal/mol)

R = methylthio: C1=CCC=C1.CSCC#N → CSCC1=N[C@H]2C=C[C@@H]1C2

| R | barrier (kcal/mol) | reaction energy (kcal/mol) |
|---|---|---|
| methoxy | 26.2 | -5.0 |
| vinyl | 28.1 | -2.4 |
| isopropenyl | 26.9 | -3.0 |
| methoxymethyl | 29.0 | -3.0 |
| dihydroxyboryl | 34.2 | 3.3 |
| allyl | 28.9 | -2.2 |
| methylthio | 26.0 | -6.5 |